Substitution at oxygen, calculated barrier and reaction energy (gas phase, electronic energies; relative to the pair in contact; products in contact)

barrier, reaction energy in kJ/mol
CC(=O)OC1CO1.O=[N+]=O → CC#[O+].O=[N+]([O-])OC1CO1: 79 ± 3, 32 ± 3
O=[N+]([O-])C1CO1.[CH2-]C#N → N#CC[O-].O=NC1CO1: 79 ± 3, -48 ± 3
O=[N+]=O.OC1CO1 → C1=[O+]C1.O=[N+]([O-])O: 85 ± 2, 52 ± 2
C[S-].O=[N+]([O-])C1CO1 → CS[O-].O=NC1CO1: 126 ± 3, 38 ± 2
FC1CO1.O=[N+]=O → N#[O+].[O-][O+]1CC1F: 180 ± 2, 157 ± 2
N#CC1CO1.O=[N+]=O → N#[O+].[O-][N+]#CC1CO1: 181 ± 2, 47 ± 2
O=[N+]([O-])C1CO1.O=[N+]=O → N#[O+].O=[O+]N([O-])C1CO1: 189 ± 3, 152 ± 3
C=[N+]([O-])[O-].CSC1=CC(=O)OC1=O → C=N[O-].CS(=O)C1=CC(=O)OC1=O: 207 ± 9, 70 ± 9